Lowest calculated barriers found (gas phase, electronic energies; machine-learned potential, ±2 kcal/mol)

# CC1=CCOCC1(N)N=S

| product | barrier (kcal/mol) | reaction energy (kcal/mol) |
|---|---|---|
| CC1=CC=[O+]CC1(N)N[S-] | 29 | -1 |
| C[C@]12CCOC[C@@]1(N=S)N2 | 77 | 8 |